[1,5] hydrogen shift: 7 computed examples (electronic energies, gas phase; closed-shell steps only; machine-learned potential)

(reaction energy; kJ/mol)
CCC1=C(O)C(=S)S1 | C/C=C1\SC(S)=C1O | 26 ± 2
C/C(Cl)=C/C(=N)C(C)C | C=C(Cl)/C=C(\N)C(C)C | 5 ± 3
C#CC1=C(C)CO1 | C=C=C1OCC1=C | 1 ± 1
C=C=C(F)C(=C)N | C#C/C(F)=C(\C)N | -18 ± 2
C/C=C(NC)/C(F)=N/O | CC/C(NC)=C(/F)N=O | 48 ± 3
C/C(C#CON)=C/O | CC(=C=CON)C=O | -65 ± 2
O=C1CC(=S)C=C(S)C1 | [OH+]=C1CC(=S)C=C([S-])C1 | 152 ± 3